Loss of ammonia, calculated barrier (gas phase, electronic energies; closed-shell steps only; machine-learned potential, ±0.6 kcal/mol)

(barrier; kcal/mol)
- CC/C(C)=C(\C)C(C)(N)F → C=C(F)/C(C)=C(\C)CC.N: 77.4
- CO[C@]1(N)CC[C@H](O)[C@H]1C → COC1=CC[C@H](O)[C@H]1C.N: 77.3
- CP(N)C#CN → C=PC#CN.N: 60.9
- C[C@H](Cl)[C@H](C)C(N)N → C[C@H](Cl)[C@H](C)C=N.N: 55.8
- CC1=C(N)C1N → CC1=CC1=N.N: 45.5
- CO[C@](C)(N)C[C@H](C)O → CO/C(C)=C/C(C)O.N: 75.9
- CCC(N)(N)ON → C/C=C(\N)ON.N: 77.5
- C[C@H](C(O)=S)[C@H](N)O → CC(C=O)C(O)=S.N: 39.7
- CC1=C(N)C1N → C=C1C=C1N.N: 58.3
- CSN(C)CCN → C=CN(C)SC.N: 68.5
- CS[C@H](C)[C@](N)(O)C(C)C → CSC(C)C(=O)C(C)C.N: 39.5
- C#CC(C)CC(C)(C)N → C#CC(C)C=C(C)C.N: 75.1